Calculated reaction energies (gas phase, electronic energies; products apart; ±3 kJ/mol)

From C=C(O)/C(=C/CN)C(F)Br
* NC[C@H]1CC(O)=C1[C@@H](F)Br, energy change 8 kJ/mol
* Br.C=C(O)C(/C=C\N)=C/F, energy change 37 kJ/mol
* NCC[C@]1([C@@H](F)Br)CC1=O, energy change 53 kJ/mol
* C#C/C(=C/CN)C(F)Br.O, energy change 127 kJ/mol